Computed activation energies (electronic energies, gas phase; relative to separate molecules; closed-shell steps only; from a machine-learned potential)

Start: O=C1OC(Cl)C1=O

| product | barrier (kcal/mol) | kind |
|---|---|---|
| O=CC(=O)Cl.[C-]#[O+] | 30.4 ± 0.5 | loss of carbon monoxide |
| O=C=CCl.O=C=O | 55.7 ± 2.1 | retro-[2+2] cycloaddition |
| O=C1OC(Cl)=C1O | 99.2 ± 0.5 | [1,3] hydrogen shift |
| O=C=C(O)C(=O)Cl | 103.7 ± 2.1 |  |

---

Start: C#C[C@@](C)(OC)[C@H](O)OC

| product | barrier (kcal/mol) | kind |
|---|---|---|
| C=C=C(C)C(O)OC.C=O | 46.5 ± 0.4 | loss of formaldehyde |
| C#CC(C)(C=O)OC.CO | 47.4 ± 0.4 | loss of methanol |

---

Start: NC1=NCC(O)(S)C1

| product | barrier (kcal/mol) | kind |
|---|---|---|
| NC1=[NH+]CC(O)([S-])C1 | 35.6 ± 0.6 | [1,4] hydrogen shift |
| NC1=NCC(=S)C1.O | 41.3 ± 0.6 | loss of water |
| NC1=NCC(=O)C1.S | 49.7 ± 0.6 | loss of hydrogen sulfide |
| N=C1CC(O)(S)CN1 | 52.6 ± 0.6 | [1,3] hydrogen shift |
| C=C(N)NCC(=O)S | 62.9 ± 0.6 |  |
| C/N=C(/N)CC(O)=S | 67.4 ± 0.6 |  |
| C/C(N)=N\CC(O)=S | 71.6 ± 0.6 |  |
| C/N=C(/N)CC(=O)S | 83.5 ± 0.6 |  |

---

Start: CC(F)C(O)=S.N#CC(Cl)=C=O

| product | barrier (kcal/mol) | kind |
|---|---|---|
| C/C(F)=C(\O)SC(=N)C(Cl)=C=O | 31.0 ± 0.8 | addition |
| N=C=C(Cl)C(=O)CC(F)C(O)=S | 69.9 ± 0.8 | addition |

---

Start: Cc1cc(Br)ccn1

| product | barrier (kcal/mol) | kind |
|---|---|---|
| BrC1=CC=N[C@@H]2C[C@H]12 | 88.5 ± 2.2 |  |
| CC1=NC=C=C(Br)C1 | 113.8 ± 0.6 |  |

---

Start: COCCN=C=[NH+]CN

| product | barrier (kcal/mol) | kind |
|---|---|---|
| C=[O+]CC/N=C/NCN | 42.0 ± 0.7 | [1,6] hydrogen shift |
| C=N/C(C)=[NH+]\CN.C=O | 90.5 ± 0.7 | loss of formaldehyde |

---

Start: O=C1CN2N[C@@H](O)[C@@H]1O2

| product | barrier (kcal/mol) | kind |
|---|---|---|
| O=CNN1CC(O)=CO1 | 37.1 ± 0.6 |  |
| C=NNC(O)C=O.[C-]#[O+] | 44.1 ± 0.6 | loss of carbon monoxide |
| N[C@@H](O)[C@@H]1ON=CC1=O | 61.9 ± 0.7 |  |
| C=C(O)[C@H]1ON=N[C@H]1O | 69.0 ± 0.7 |  |
| O=C1C=NN[C@@H](O)[C@@H]1O | 79.6 ± 0.6 |  |
| OC1=CN2N[C@@H](O)[C@@H]1O2 | 92.6 ± 0.6 | [1,3] hydrogen shift |

---

Start: C=C(N)C(O)(S)C=O

| product | barrier (kcal/mol) | kind |
|---|---|---|
| C[C@@]1(N)S[C@]1(O)C=O | 33.1 ± 0.6 |  |
| C=C(N)C([OH2+])([S-])C=O | 34.2 ± 0.6 | [1,3] hydrogen shift |
| C=C(N)C(=S)C=O.O | 35.2 ± 0.6 | loss of water |
| C=C(N)C(=O)C=O.S | 42.5 ± 0.6 | loss of hydrogen sulfide |
| N=C1C[C@@H](O)[C@@]1(O)S | 55.7 ± 0.6 |  |
| C=C(N)C(O)=S.[C-]#[O+].[H][H] | 56.9 ± 0.6 |  |

---

Start: C=C=C1O[C@@H](N)CC[C@]1(Cl)Br

| product | barrier (kcal/mol) | kind |
|---|---|---|
| C=CC(=O)C(Cl)(Br)CCC=N | 33.5 ± 0.8 |  |
| C=C1C(=O)[C@@](Cl)(Br)CC[C@@H]1N | 48.1 ± 0.8 | [1,3] shift of a group |
| C=C=C(O)C(Cl)(Br)CCC=N | 48.2 ± 0.8 |  |
| C#CC1=C(Br)CCC(N)O1.Cl | 54.2 ± 0.8 | loss of hydrogen chloride |
| C=C=C(O)C(Cl)(Br)C/C=C/N | 55.3 ± 0.8 |  |
| C=C=C(OC=N)C(Cl)(Br)CC | 105.2 ± 0.8 |  |

---

Start: C[C@@]12C[C@H]1C2=S

| product | barrier (kcal/mol) | kind |
|---|---|---|
| C=C(C)C=C=S | 38.0 ± 0.4 |  |
| C=CC(C)=C=S | 39.1 ± 0.4 |  |
| C=C1CC=C1S | 41.9 ± 0.5 |  |
| CC1C=CC1=S | 60.8 ± 2.0 |  |
| CC12CC1=C2S | 70.2 ± 0.4 | [1,3] hydrogen shift |
| C=C1CCC1=S | 73.8 ± 0.5 |  |

---

Start: CC(O)C=C=N.N=C/C(O)=C/N

| product | barrier (kcal/mol) | kind |
|---|---|---|
| CC(O)CC#N.N/C=C(\[O-])C=[NH2+] | 12.8 ± 0.8 |  |
| C[C@@H](O)[C@@H](C#N)[C@@H](N)[C@H](O)C=N | 30.6 ± 0.9 | addition |
| CC(O)CC#N.N=C/C(O)=C/N | 37.8 ± 0.8 |  |
| C[C@@H](O)[C@@H]1C(=N)[C@@H](N)[C@]1(O)C=N | 38.4 ± 0.9 | [2+2] cycloaddition |

---

Start: CCCCC=O.N#CCCS

| product | barrier (kcal/mol) | kind |
|---|---|---|
| CCC/C=C/OC(=N)CCS | 37.3 ± 0.8 | addition |
| CCCCC(=O)/N=C/CCS | 63.3 ± 0.8 | addition |